Calculated start, saddle point and product (electronic energies, gas phase; from a machine-learned potential, ±0.4 kcal/mol)

C=NC(C)CN → C/C=N/C.C=N

16
reactant, positions in Å
C -1.512 -1.145 -1.055
N -1.239 -0.271 -0.178
C 0.121 -0.238 0.332
C 0.091 -0.487 1.830
C 0.719 1.133 0.019
N 0.830 1.470 -1.391
H -0.776 -1.866 -1.424
H -2.517 -1.195 -1.458
H 0.736 -1.008 -0.160
H -0.325 -1.469 2.052
H 1.098 -0.437 2.243
H -0.526 0.264 2.321
H 0.105 1.892 0.505
H 1.714 1.186 0.464
H 1.404 0.790 -1.874
H -0.085 1.438 -1.823

16
transition state, 53.0 kcal/mol above the reactant
C -0.912 -0.831 -1.476
N -1.090 -0.569 -0.160
C 0.000 -0.611 0.580
C -0.091 -0.378 2.058
C 0.874 1.130 -0.156
N 0.595 1.257 -1.459
H -0.168 -1.581 -1.765
H -1.806 -0.817 -2.086
H 0.836 -1.233 0.243
H -0.269 -1.320 2.579
H 0.835 0.044 2.447
H -0.914 0.298 2.276
H 0.416 1.789 0.572
H 1.853 0.743 0.098
H -0.145 0.218 -1.777
H -0.174 1.916 -1.571

16
product, 18.2 kcal/mol relative to the reactant
C -0.291 -1.058 -1.365
N -0.328 -0.665 0.031
C 0.382 -1.334 0.841
C 0.419 -1.022 2.300
C -0.164 2.394 -0.616
N -0.211 2.646 -1.861
H 0.392 -1.893 -1.557
H -1.295 -1.342 -1.676
H 0.995 -2.174 0.494
H 0.080 -1.880 2.880
H 1.440 -0.803 2.618
H -0.218 -0.169 2.514
H -0.989 2.559 0.077
H 0.744 1.973 -0.200
H 0.006 -0.201 -1.967
H -1.122 3.027 -2.109

Changing bonds at start, saddle and product (Å; atoms numbered as listed): C3-C5 1.53, 2.08, 4.04; N6-H15 1.01, 1.32, 2.86; C1-H15 3.59, 1.33, 1.09


C=C(C)N(O)C(=C)O → C=C(C)/[N+]([O-])=C(/C)O ([1,4] hydrogen shift)

17
reactant, positions in Å
C 0.264 1.264 -1.175
C 0.592 0.018 -0.828
C 1.492 -0.874 -1.619
N 0.111 -0.586 0.376
O -0.727 -1.675 0.058
C -0.443 0.221 1.377
C -1.647 0.063 1.933
O 0.466 1.156 1.755
H 0.683 1.700 -2.069
H -0.385 1.873 -0.565
H 2.386 -1.102 -1.040
H 0.998 -1.816 -1.848
H 1.783 -0.390 -2.549
H -1.471 -1.290 -0.431
H -2.313 -0.721 1.620
H -1.935 0.683 2.769
H 0.062 1.701 2.435

17
transition state, 24.7 kcal/mol above the reactant
C 0.810 1.454 -1.243
C 0.664 0.161 -0.955
C 1.402 -0.953 -1.622
N -0.239 -0.278 0.051
O -0.978 -1.394 -0.222
C -0.617 0.297 1.177
C -1.673 -0.381 1.854
O -0.136 1.518 1.455
H 1.534 1.744 -1.989
H 0.237 2.224 -0.754
H 1.986 -1.514 -0.892
H 0.700 -1.646 -2.080
H 2.068 -0.552 -2.381
H -1.835 -1.068 0.619
H -1.389 -1.325 2.313
H -2.283 0.247 2.493
H -0.339 1.692 2.377

17
product, -3.2 kcal/mol relative to the reactant
C 0.622 1.415 -1.450
C 0.663 0.157 -1.026
C 1.657 -0.881 -1.421
N -0.366 -0.343 -0.142
O -0.985 -1.418 -0.543
C -0.665 0.205 0.998
C -1.730 -0.409 1.823
O 0.004 1.317 1.393
H 1.375 1.775 -2.135
H -0.147 2.098 -1.125
H 2.210 -1.231 -0.548
H 1.142 -1.736 -1.851
H 2.357 -0.467 -2.141
H -2.658 -0.450 1.254
H -1.468 -1.440 2.057
H -1.884 0.155 2.742
H -0.214 1.477 2.313

Bond lengths, start to saddle to product (Å; atoms in order): O5-H14 0.97, 1.24, 2.64; C7-H14 2.73, 1.42, 1.09


C#CC(C)/C(O)=C/C → C=C=CC.CC=C=O

18
reactant, positions in Å
C 0.207 -0.348 3.169
C -0.052 0.148 2.099
C -0.268 0.720 0.765
C 0.631 1.947 0.566
C -0.012 -0.328 -0.292
O 1.145 -1.048 -0.148
C -0.800 -0.506 -1.352
C -0.546 -1.499 -2.441
H 0.403 -0.766 4.124
H -1.313 1.022 0.684
H 0.463 2.675 1.357
H 1.679 1.653 0.583
H 0.416 2.405 -0.397
H 1.364 -1.080 0.789
H -1.668 0.135 -1.426
H -1.454 -2.052 -2.676
H 0.226 -2.205 -2.147
H -0.221 -1.006 -3.358

18
transition state, 48.7 kcal/mol above the reactant
C 0.566 -0.708 2.707
C -0.086 0.207 2.118
C -0.422 0.791 0.918
C 0.345 2.029 0.493
C 0.077 -0.618 -0.169
O 0.957 -1.397 0.225
C -0.635 -0.464 -1.302
C -0.330 -1.288 -2.520
H 0.827 -0.979 3.712
H -1.483 0.801 0.694
H 0.062 2.888 1.101
H 1.415 1.861 0.604
H 0.132 2.251 -0.549
H 0.918 -1.303 1.740
H -1.382 0.312 -1.363
H -1.240 -1.741 -2.917
H 0.366 -2.086 -2.272
H 0.111 -0.689 -3.317

18
product, 15.1 kcal/mol relative to the reactant
C 0.392 -0.642 2.939
C -0.119 0.257 2.139
C -0.617 1.162 1.336
C 0.182 2.280 0.726
C 0.652 -1.397 -0.728
O 1.427 -1.874 -0.000
C -0.209 -0.877 -1.572
C -0.316 -1.336 -3.003
H 0.410 -0.486 4.009
H -1.674 1.109 1.099
H -0.207 3.247 1.043
H 1.227 2.211 1.018
H 0.126 2.244 -0.362
H 0.810 -1.559 2.545
H -0.850 -0.107 -1.172
H -1.315 -1.715 -3.215
H 0.394 -2.133 -3.211
H -0.111 -0.517 -3.691

Changing bonds at start, saddle and product (Å; atoms numbered as listed): C3-C5 1.51, 1.85, 3.53; O6-H14 0.96, 1.52, 2.64; C1-H14 2.75, 1.19, 1.08